Calculated reactions, lowest barriers found (gas phase, no zero-point energy; reactants and products apart; closed-shell steps only)

From C[C@@H]1CC[C@@](O)(CN)C1

| product | barrier (eV) | reaction energy (eV) | kind |
|---|---|---|---|
| CC1C=C(CN)CC1.O | 3.00 ± 0.03 | +0.68 ± 0.03 | loss of water |
| CC1CC=C(CN)C1.O | 3.16 ± 0.03 | +0.67 ± 0.03 | loss of water |
| CCC(C)CC(=O)CN | 3.63 ± 0.03 | +0.22 ± 0.03 |  |
| CC(C)CCC(=O)CN | 3.70 ± 0.03 | +0.21 ± 0.03 |  |
| CC1CCC(=O)C1.CN | 3.89 ± 0.03 | +0.57 ± 0.03 | loss of methylamine |
| CCC(C)C/C(O)=C\N | 4.89 ± 0.03 | +0.74 ± 0.03 |  |

From C1=CNPC1.N=COCC=O

| product | barrier (eV) | reaction energy (eV) | kind |
|---|---|---|---|
| N=COC[C@@H](O)[C@@H]1C=NPC1 | 1.14 ± 0.03 | -0.83 ± 0.03 | addition |
| N=COC[C@@H](O)[C@H]1C=NPC1 | 1.30 ± 0.03 | -0.83 ± 0.03 | addition |
| N[C@@H](OCC=O)[C@H]1C=NPC1 | 1.38 ± 0.03 | -0.58 ± 0.03 | addition |
| N[C@@H](OCC=O)[C@@H]1C=NPC1 | 1.57 ± 0.03 | -0.60 ± 0.03 | addition |
| N=COCC(=O)C1CNPC1 | 1.97 ± 0.03 | -1.09 ± 0.03 | addition |
| O=CCOCNC1C=NPC1 | 2.50 ± 0.03 | -0.23 ± 0.03 | addition |
| O=CCO/C=N\C1CNPC1 | 2.85 ± 0.03 | -0.44 ± 0.03 | addition |

From CC1=C(C#N)N1.F[C@@H]1[C@@H]2NN12

| product | barrier (eV) | reaction energy (eV) | kind |
|---|---|---|---|
| CC1[C-](C#N)[NH+]1C12NN1C2F | 1.88 ± 0.09 | -0.78 ± 0.03 | addition |

From CC(O)/N=C1/CC=CO1

| product | barrier (eV) | reaction energy (eV) | kind |
|---|---|---|---|
| CC=O.N=C1CC=CO1 | 2.05 ± 0.03 | +0.54 ± 0.03 | loss of acetaldehyde |
| CC(O)/N=C\C=C/C=O | 3.17 ± 0.03 | +0.62 ± 0.03 |  |
| C/C(O)=N\[C@@]12C[C@@H]1CO2 | 3.46 ± 0.03 | +1.30 ± 0.03 |  |
| C.O=C/N=C1/CC=CO1 | 3.92 ± 0.03 | +0.38 ± 0.03 | loss of methane |
| C.O/C=N\c1ccco1 | 3.97 ± 0.03 | +0.09 ± 0.03 | loss of methane |

From CCOC(Br)(CC)OCCS

| product | barrier (eV) | reaction energy (eV) | kind |
|---|---|---|---|
| CCOC(=O)CC.SCCBr | 2.37 ± 0.04 | -0.39 ± 0.03 |  |
| C/C=C(\Br)OCC.OCCS | 3.25 ± 0.03 | +1.15 ± 0.03 |  |
| C=S.CCOC(Br)(CC)OC | 3.70 ± 0.03 | +1.26 ± 0.03 |  |
| C=COC(Br)(CC)OCC.S | 3.75 ± 0.03 | +0.98 ± 0.03 | loss of hydrogen sulfide |
| CC=O.CCC(Br)OCCS | 3.97 ± 0.04 | +0.53 ± 0.03 | loss of acetaldehyde |

From CC(C)(C)/C=C(\O)CCF

| product | barrier (eV) | reaction energy (eV) | kind |
|---|---|---|---|
| C.CC(C)=CC(=O)CCF | 2.67 ± 0.03 | +0.30 ± 0.03 | loss of methane |
| C=C/C(O)=C/C(C)(C)C.F | 2.68 ± 0.03 | +0.48 ± 0.03 | loss of hydrogen fluoride |
| CC(C)(C)CC(=O)CCF | 2.69 ± 0.03 | -0.45 ± 0.03 | [1,3] hydrogen shift |
| CC(C)(C)C=C=O.CCF | 3.97 ± 0.03 | +0.69 ± 0.03 |  |